[1,2] hydrogen shift: 12 computed examples (electronic energies, gas phase; closed-shell steps only; machine-learned potential, ±3 kJ/mol)

(reaction energy, barrier; kJ/mol)
C=NOCC(C)Cl → [CH]NOCC(C)Cl: 178, 341
CCCC([SiH3])/C(N)=C/[SiH3] → CCCC([SiH3])C(=[NH2+])C[SiH2-]: 126, 268
C=CC1=C([C]N)C1 → C=CC1=C(C=N)C1: -134, 227
COCC#C/N=C/O → CO/C=C\[C]/N=C\O: 83, 280
CCC#COC(C)(N)C(C)C → C/C=C\[C]OC(C)(N)C(C)C: 92, 296
CC(C)(C)/N=N/CN → CC(C)(C)[N-]NC=[NH2+]: 76, 287
CC1COC/C1=N/S → CC1COC/C1=[NH+]/[S-]: 24, 206
O=C(Br)C1=C(P)BCC=C1O → O=C(Br)C1=C(P)[BH-]=CCC1=[OH+]: 63, 127
CCC1=C(F)BSC1C → CCC1C(F)=[BH-][S+]=C1C: 162, 208
C#CC(/C=C/CC)=N\C → C#C[C-](/C=C/CC)[NH+]=C: 100, 285
O=C(Br)C1=C(P)BCC=C1O → O=C(Br)C1=C(P)[BH2-]C=CC1=[OH+]: 55, 68
CC[C@H]1N(CC)[C@@]1(C)F → CC[C-]1[NH+](CC)C1(C)F: 198, 282